Lowest calculated barriers found (electronic energies, gas phase; reactants and products apart; from a machine-learned potential)

# C=C(N)PF.FC(=S)/N=C\Cl

| product | reaction energy (kcal/mol) | barrier (kcal/mol) | kind |
|---|---|---|---|
| N[C@@]1(PF)CSC(F)=N[C@H]1Cl | -35.5 ± 0.8 | 17.8 ± 0.8 | [4+2] cycloaddition |
| N=C(CSC(F)/N=C\Cl)PF | -14.7 ± 0.8 | 25.6 ± 0.8 | addition |

# CBC.COCC(F)(F)F

| product | reaction energy (kcal/mol) | barrier (kcal/mol) | kind |
|---|---|---|---|
| C.CBCOCC(F)(F)F | -2.3 ± 0.7 | 36.5 ± 0.7 |  |
| COC(B(C)C)C(F)(F)F.[H][H] | 3.3 ± 0.7 | 36.8 ± 0.7 |  |
| CBCCC(F)(F)F.CO | -10.4 ± 0.7 | 88.1 ± 2.1 |  |